Isomers, calculated energies in kcal/mol (gas phase, electronic energies; best shapes found; machine-learned potential, ±0.6 kcal/mol)

CC1CCC(=N)P(C)C1=O  0.0
CCC(C)C(=O)P(C)C#N  1.5
CPC(=O)C(C)CCC#N  5.9
C/P=C(\O)C(C)CCC#N  11.2
C/C=C/CC(=N)P(C)C=O  27.6
C=CC(=N)P(C)/C(O)=C\C  29.9
CC1=C([O-])P(C)C(=[NH2+])CC1  34.3

---

C=NCC(N)C(=N)N  0.0
C=N/C=C(\N)C(N)N  5.2
C=NC/C(N)=N\CN  9.1
C=NCC(=N)C(N)N  10.4
C=NCC(N)(N)C=N  11.3
N[C@H]1NCN2C[C@]12N  12.5
N[C@]12CNCN[C@H]1N2  16.1
N[C@H]1N[C@@]12CNCN2  18.8
C=NC[C@]1(N)N[C@@H]1N  25.1

---

N#COC(=N)O  0.0
N#CC(=O)NO  20.5
N#CC(=O)ON  22.3
N#C/C(O)=[NH+]/[O-]  31.4
N#CC1(O)NO1  41.6

---

CCC1(F)CNSC1  0.0
CCC(F)(C=S)CN  9.1
CC[C@]1(F)CN[C@H]1S  16.3

---

C/C(F)=C/C=C\Cl  0.0
C=C(F)/C=C/CCl  4.0
C[C@]1(F)C=C[C@@H]1Cl  10.2

---

CC(CF)/C(N)=C(/C=O)CS  0.0
CC(CF)C(=N)/C(=C\O)CS  6.4
C[C@H](CF)[C@]1(N)SC/C1=C/O  15.1

---

CO[C@@H]1[C@@H](C)CS[C@H]1C  0.0
COC[C@H]1CS[C@@H](C)C1  1.4
C=CSCC(CC)CO  13.6
C=CSCC(C)COC  22.2
COCC1CC[CH-][SH+]C1  63.5

---

CC1(C)C(=O)[C@H]2N[C@H]2[C@H]1F  0.0
CC(C)(/C=C\F)C(=O)C=N  7.5
CC1(C)C=CC(NF)C1=O  32.6
CC1(C)C[C@H]2[C@@H](C1=O)N2F  41.8
C=CC(C)(C)C(=O)/C=N/F  45.7

---

CCC([SiH3])=C=N  0.0
CC1C(N)=C1[SiH3]  21.1
CCC(N)=C=[SiH2]  21.5
CC1(N)C=C1[SiH3]  26.6
C[C@H]1[C@@H]2N[C@]12[SiH3]  36.5

---

C=C=C(C)C(O)(F)N(C)S  0.0
C=C1ON(C)[C@](F)(S)[C@@H]1C  6.4
C=C[C@]1(C)S[C@]1(F)N(C)O  17.4
C=C=C(C)C(F)(S)N(C)O  33.2
C=C=C(C)C(F)([S-])[NH+](C)O  40.4